Isomers by computed energy, kJ/mol (gas phase, electronic energies; best shapes found)

| isomer | energy |
|---|---|
| O=C(C[C@H]1S[C@H]1O)C(F)F | 0 |
| O=C(C[C@H]1S[C@@H]1O)C(F)F | 1 ± 3 |
| O=C(/C=C/C(O)S)C(F)F | 5 ± 3 |
| OC(/C=C/C(O)S)=C(F)F | 61 ± 3 |
| OC(=C=CC(O)S)C(F)F | 111 ± 3 |

| isomer | energy |
|---|---|
| CCN1C=C[C@H](O)[C@@]1(C)SC | 0 |
| CC/N=C/C=C(/O)C(C)SC | 9 ± 3 |
| CCN(/C=C\C=O)C(C)SC | 23 ± 3 |
| CCN1C[C@@H]2O[C@@H]2[C@@]1(C)SC | 59 ± 3 |

| isomer | energy |
|---|---|
| CC(C)=CC1=NC[NH2+][BH2-]1 | 0 |
| C=[NH+][BH2-]C1=NC(C)(C)C1 | 92 ± 3 |
| BC1=CC(C)(C)N1CN | 197 ± 3 |

| isomer | energy |
|---|---|
| C=C1C(Cl)=C(O)CC1SC | 0 |
| C=C1[C@H](Cl)C(=O)C[C@@H]1SC | 1 ± 3 |
| C=C(C(Cl)=C=O)C(C)SC | 85 ± 3 |
| C=C(SC)C(=C)C(Cl)C=O | 85 ± 3 |
| C=C1[C@H](Cl)[C@H](C=O)[C@@H]1SC | 108 ± 3 |
| C=C=C(C/C(O)=C\Cl)SC | 150 ± 3 |

| isomer | energy |
|---|---|
| CCC(C)(C)C(O)C(C)=O | 0 |
| CCC(C)(C)C(C)(O)C=O | 24 ± 2 |
| CCC(C)(C)/C(O)=C(/C)O | 68 ± 2 |
| CCC(C)(C)[C@H]1O[C@@]1(C)O | 79 ± 2 |

| isomer | energy |
|---|---|
| O/C=C\C=C(\O)B(O)O | 0 |
| O=C(/C=C/CO)B(O)O | 1 ± 3 |
| OB(O)/C(O)=C/C1CO1 | 53 ± 3 |
| O=C(CC1CO1)B(O)O | 58 ± 3 |
| O=C1B(O)OC1CCO | 76 ± 3 |
| OCC=C=C(O)B(O)O | 80 ± 3 |

| isomer | energy |
|---|---|
| CC(=O)CC1SCCN1C | 0 |
| CC(=O)C1CN(C)CCS1 | 2 ± 3 |
| CC(=O)/C=C/N(C)CCS | 41 ± 3 |
| C/C(O)=C1/CN(C)CCS1 | 43 ± 3 |
| C=C(O)C1CN(C)CCS1 | 53 ± 3 |
| C=CN(C)CC(S)C(C)=O | 66 ± 3 |
| C=CSC(CNC)C(C)=O | 73 ± 3 |
| C/C(O)=C/CN(C)CC=S | 104 ± 3 |

| isomer | energy |
|---|---|
| C=C(N)C(=C)P | 0 |
| N=C1CC(P)C1 | 17 ± 2 |
| CC1(P)CC1=N | 76 ± 2 |
| N[C@@]12C[C@@]1(P)C2 | 123 ± 2 |

| isomer | energy |
|---|---|
| CC(=O)C(O)NCCl | 0 |
| CC(N)(C=O)OCCl | 28 ± 2 |
| C=C(OCCl)C(N)O | 74 ± 2 |
| C[C@]1(OCCl)N[C@H]1O | 110 ± 2 |

| isomer | energy |
|---|---|
| O=NOC(=O)/C=C/C(O)CCO | 0 |
| O=C(/C=C/C(O)CCO)[N+](=O)[O-] | 54 ± 4 |
| O=C=C[C@H](ON=O)[C@@H](O)CCO | 62 ± 4 |